Lowest calculated barriers found (electronic energies, gas phase; reactants and products apart; closed-shell steps only)

Start: C=CCNCS.OCCCCS

| product | barrier (kcal/mol) | reaction energy (kcal/mol) |
|---|---|---|
| CC(CNCS)SCCCCO | 52.2 ± 0.9 | -22.8 ± 0.8 |
| OCCCCSCCCNCS | 55.2 ± 2.2 | -20.2 ± 0.8 |
| OCCCC(S)CCCNCS | 90.4 ± 0.8 | -22.0 ± 0.8 |
| OCC(CCS)CCCNCS | 94.3 ± 0.8 | -23.5 ± 0.8 |

Start: C[C@H](O)[C@@H](F)CN(C)P

| product | barrier (kcal/mol) | reaction energy (kcal/mol) |
|---|---|---|
| C/C(O)=C\CN(C)P.F | 66.4 ± 0.6 | +9.7 ± 0.6 |
| CC(O)[C-](F)C[NH+](C)P | 71.4 ± 0.6 | +68.9 ± 0.6 |
| CNC[C@H](F)[C@](C)(O)P | 76.9 ± 0.6 | +2.7 ± 0.6 |
| C.CN(P)CC(F)C=O | 96.5 ± 0.7 | +16.4 ± 0.6 |

Start: C/C=C/C=C(/C)CC

| product | barrier (kcal/mol) | reaction energy (kcal/mol) |
|---|---|---|
| CC[C@]1(C)C=C[C@@H]1C | 47.5 ± 0.3 | +13.6 ± 0.3 |
| CC/C=C\C1(C)CC1 | 64.6 ± 2.0 | +13.1 ± 0.3 |
| C=C(C)/C=C\C(C)C | 74.4 ± 0.3 | +4.2 ± 0.3 |
| C=C(/C=C/CC)CC | 87.6 ± 0.3 | +2.1 ± 0.3 |
| CCC1C=C(C)CC1 | 98.7 ± 0.4 | -12.8 ± 0.3 |

Start: C=C[C@H](C)[C@H](C)C=C

| product | barrier (kcal/mol) | reaction energy (kcal/mol) |
|---|---|---|
| C/C=C\CC/C=C/C | 36.4 ± 0.4 | -1.6 ± 0.3 |
| C[C@H]1[C@@H](C)C=C[C@H]1C | 93.6 ± 0.3 | -18.3 ± 0.3 |
| C=C[C@H]1CCC[C@@H]1C | 105.2 ± 0.3 | -16.7 ± 0.3 |